Calculated reaction energies (electronic energies, gas phase; relative to separate molecules; products apart, ions in contact)

{
 "reactant": "C/C=C(\\C)CC(N)(Cl)NC",
 "reactions_kj_mol": [
  {
   "product": "C/C=C(\\C)C/C(N)=[NH+]/C.[Cl-]",
   "reaction_energy": -39,
   "error": 3,
   "type": "dissociation"
  },
  {
   "product": "C=C(C)CC.CNC(=N)Cl",
   "reaction_energy": 54,
   "error": 3
  },
  {
   "product": "C/C=C(\\C)C/C(Cl)=N/C.N",
   "reaction_energy": 50,
   "error": 3,
   "type": "loss of ammonia"
  }
 ]
}
{
 "reactant": "N#CC1(O)CNCCO1",
 "reactions_kj_mol": [
  {
   "product": "[C-]#[N+]C1(O)CNCCO1",
   "reaction_energy": 64,
   "error": 3,
   "type": "[1,2] shift of a group"
  },
  {
   "product": "N#CC(=O)CNCCO",
   "reaction_energy": 40,
   "error": 3
  },
  {
   "product": "N=C=C(O)CNCC=O",
   "reaction_energy": 147,
   "error": 3
  },
  {
   "product": "C=NCCOC(O)=C=N",
   "reaction_energy": 216,
   "error": 3
  },
  {
   "product": "C=CNCC(O)(O)C#N",
   "reaction_energy": 21,
   "error": 3
  },
  {
   "product": "CNCCOC(=O)C#N",
   "reaction_energy": 12,
   "error": 3
  },
  {
   "product": "N=C1N2CCOC1(O)C2",
   "reaction_energy": 118,
   "error": 3
  }
 ]
}
{
 "reactant": "CC(C)N(C)C(C)(N)CO",
 "reactions_kj_mol": [
  {
   "product": "CC(=N)CO.CNC(C)C",
   "reaction_energy": 27,
   "error": 3
  }
 ]
}
{
 "reactant": "N#CC(=O)CS.O=NP1CON1",
 "reactions_kj_mol": [
  {
   "product": "N#CC(O)(CS)N1OCP1N=O",
   "reaction_energy": -78,
   "error": 9,
   "type": "addition"
  }
 ]
}
{
 "reactant": "O=C1SC=C=C(S)S1",
 "reactions_kj_mol": [
  {
   "product": "O=c1sccc(=S)s1",
   "reaction_energy": -161,
   "error": 2,
   "type": "[1,3] hydrogen shift"
  },
  {
   "product": "C#CC(=S)S.O=C=S",
   "reaction_energy": -29,
   "error": 2,
   "type": "retro-[4+2] cycloaddition"
  },
  {
   "product": "O=C=S.S=CC#CS",
   "reaction_energy": -14,
   "error": 2,
   "type": "retro-[4+2] cycloaddition"
  },
  {
   "product": "O=C1SC([S-])=C=C[SH+]1",
   "reaction_energy": 163,
   "error": 3,
   "type": "[1,5] hydrogen shift"
  }
 ]
}
{
 "reactant": "C=CC(C)(NNN)OCSO",
 "reactions_kj_mol": [
  {
   "product": "C/C=C(\\C)NNN.O=CSO",
   "reaction_energy": -33,
   "error": 3
  },
  {
   "product": "C=CC(C)(N=N)OCSO.N",
   "reaction_energy": -37,
   "error": 3,
   "type": "loss of ammonia"
  },
  {
   "product": "C=CC(C)(NNN)OC=S.O",
   "reaction_energy": -34,
   "error": 3,
   "type": "loss of water"
  },
  {
   "product": "C=CC(C)(N)OCSO.N=N",
   "reaction_energy": -20,
   "error": 3
  }
 ]
}
{
 "reactant": "CC(C)=C(N)OP",
 "reactions_kj_mol": [
  {
   "product": "CC(C)=C([O-])[NH2+]P",
   "reaction_energy": 120,
   "error": 2,
   "type": "[1,3] shift of a group"
  },
  {
   "product": "CC(C)C(=[NH2+])O[PH-]",
   "reaction_energy": 64,
   "error": 2,
   "type": "[1,4] hydrogen shift"
  },
  {
   "product": "CC(C)(P)C(N)=O",
   "reaction_energy": -84,
   "error": 2,
   "type": "[1,3] shift of a group"
  },
  {
   "product": "CC(C)=C=N.OP",
   "reaction_energy": 99,
   "error": 2
  },
  {
   "product": "C=C(C)C(=N)OP.[H][H]",
   "reaction_energy": 97,
   "error": 2,
   "type": "loss of hydrogen"
  }
 ]
}
{
 "reactant": "CC/C=C(/C)Br.C[Si](C)(S)CN",
 "reactions_kj_mol": [
  {
   "product": "CCCC(C)(Br)S[Si](C)(C)CN",
   "reaction_energy": -74,
   "error": 4,
   "type": "addition"
  },
  {
   "product": "CC[C@H](NC[Si](C)(C)S)[C@@H](C)Br",
   "reaction_energy": -72,
   "error": 4,
   "type": "addition"
  }
 ]
}